Isomers by computed energy, kJ/mol (gas phase, no zero-point energy; best shapes found; ±2 kJ/mol)

NC1CPC(=O)N1 < NC(=O)/N=C\CP < NC1CPC(O)=N1 < NC(CP)N=C=O < NC1CPN1C=O
0, 38, 45, 54, 57

CCC1SC1(C)C < C/C=C/C(C)(C)S < C[C@@H]1[C@@H](S)C1(C)C
0, 21, 51

C=C(O)[C@@H](C)[C@H]1CCC=N1 < C=C/N=C(\C)C(C)C(C)=O < C[C@H]1[C@]2(C)N=CCC[C@]12O < C=C/N=C(\C)C(C)C(=C)O
0, 17, 38, 57

C/C=C(\C)C(S)(S)C(=O)Cl < C=C1[C@@H](C)O[C@H](Cl)C1(S)S < C=C1[C@@H](C)[C@](O)(Cl)C1(S)S
0, 15, 53

NC(Br)(C=O)C=O < N/C(Br)=C\OC=O < O[C@@H]1O[C@@H]2N[C@]12Br
0, 9, 179

CSC(=C=O)C(C)C < CS[C@@]1(C=O)C[C@@H]1C < C=[S+]/C(=C/[O-])C(C)C
0, 21, 120